Hydrogen shift: 6 computed examples (gas phase, no zero-point energy; closed-shell steps only)

reaction energy in kJ/mol
SC1=C[S+]([c-]2cncc2Cl)C1>>[S-]C1=C[S+](C2=C(Cl)C=NC2)C1  12 ± 3
CSC1N=CCON1>>CSC1[N-]C=CO[NH2+]1  175 ± 2
CC[SiH2]C1C=CNC1>>CC[SiH2]C1[CH-][NH+]=CC1  131 ± 2
OC/N=C/C1=COCO1>>OC/N=C/[C-]1COC=[O+]1  154 ± 9
CSC1=C(C)ONC1>>C/[S+]=C1\C[N-]OC1C  202 ± 9
ClC1=COCC1>>ClC1=C[OH+]C[CH-]1  310 ± 2